Isomers by computed energy, kcal/mol (gas phase, no zero-point energy; best shapes found; machine-learned potential, ±0.5 kcal/mol)

[C-]#[N+]C#CC(=O)Cl ≈ [C-]#[N+]C(Cl)=C=C=O < O=C=C=[C-][N+]#CCl < O=C=C1C2=NC12Cl < [O-]C#CC1=C=[N+]1Cl
0, 0, 24, 43, 72

---

CNc1ocnc1O < C/N=C1\OC=NC1O < C/N=C(O)/C=N\C=O < C/N=C(/C=O)OC=N < C/[NH+]=C1\OC=NC1[O-]
0, 4, 8, 13, 36